Isomers by computed energy, kcal/mol (electronic energies, gas phase; best shapes found; from a machine-learned potential, ±0.6 kcal/mol)

isomer,energy
SC1=NC=CSC1,0.0
S=C1CSCC=N1,4.1
C1CSC2SC2=N1,21.9
C1SCC2N=C1S2,43.9

---

isomer,energy
NN(C=O)C(=S)NBr,0.0
NN1C(=S)NOC1Br,14.3
NN(C=S)/C(Br)=[NH+]\[O-],39.8
NN1[C@H]2ON[C@]1(Br)S2,49.3
NN1C(Br)=[NH+]OC1[S-],55.6

---

isomer,energy
C=C1CCCC(F)(CC)C1,0.0
C=C(C)CCC/C(F)=C/C,22.3
C=CC(F)(CC)CC(=C)C,23.0
CC[C@]1(F)C[C@@]2(C)CC[C@H]21,27.7

---

isomer,energy
C[NH+](C)C/C(CC#N)=N\O,0.0
C[NH+](C)C/C(CC#N)=[NH+]\[O-],9.2
C[NH+](C)CC(CC#N)N=O,22.8

---

isomer,energy
CCC(=O)C(CSC)NC,0.0
CC/C(O)=C(/CSC)NC,9.8
CC/C([O-])=C(\CSC)[NH2+]C,16.6

---

isomer,energy
CCCSC/C(=N/C)OC,0.0
CCCS/C=C(/NC)OC,8.7
CCCS/C=C(/[N-]C)[OH+]C,59.8
CCCS/[C-]=C(/[NH2+]C)OC,63.8

---

isomer,energy
C#CCC(N)(Br)C(=O)N(C)[SiH3],0.0
C=C[C@H]1O[C@]1(C(=N)Br)N(C)[SiH3],20.3
C=C=CO/C(=C(\N)Br)N(C)[SiH3],39.5

---

isomer,energy
C[C@H]1CC[C@H](CO)S1,0.0
CC(S)CC/C=C\O,18.9
CC(S)C/C=C/CO,21.7
C=CCCC(S)CO,24.6

---

isomer,energy
CC/C(Br)=C(/N)C(C)=O,0.0
C=C(O)/C(N)=C(/Br)CC,11.4
C/C=C(Br)\C(N)=C(\C)O,11.8
CC[C@]1(Br)C(=N)[C@@]1(C)O,36.6

---

isomer,energy
C=NCN=C=CCO,0.0
CNCN=C=C=CO,5.8
CN1CN1C#CCO,44.3